Computed activation energies (electronic energies, gas phase; relative to separate molecules; closed-shell steps only; from a machine-learned potential)

# CN1CC2=C(C1)OO2.O=NCC1CC1
- CN1C=C2OOC2(ONCC2CC2)C1: barrier 111 ± 9 kJ/mol

# CN1OC(=O)O1.FC(CS)N=S
- CN1OC(F)(OS/N=C/CS)O1: barrier 181 ± 9 kJ/mol

# C#C[C@H]1CC[C@]1(Cl)CC
- C#CC1CC/C1=C/C.Cl: barrier 231 ± 3 kJ/mol
- C=C1[C@H]2[C@@H]1C[C@]2(Cl)CC: barrier 431 ± 3 kJ/mol

# C#CC[C@H](C)[C@](C)([SiH3])OC
- CO[C@@]1(C)[SiH2]C=CC[C@@H]1C: barrier 227 ± 3 kJ/mol
- C=C=C.C=CC(C)([SiH3])OC: barrier 252 ± 3 kJ/mol

# CC1=NC1=N
- CC#N.[C-]#[NH+]: barrier 88 ± 1 kJ/mol
- C=C1N=C1N: barrier 394 ± 2 kJ/mol

# C#CN(C)CC.S=C1CSNO1
- CCN(C)[C][C@H]1S[C@]12CSNO2: barrier 55 ± 4 kJ/mol

# OC1=NSCC1
- O=C1CCSN1: barrier 179 ± 2 kJ/mol
- OC1=CC[SH+][N-]1: barrier 234 ± 2 kJ/mol
- CCSN=C=O: barrier 351 ± 2 kJ/mol
- C/C=C(/O)N=S: barrier 361 ± 2 kJ/mol

# C/N=C1/[C@H](C)[C@H]1F
- C=N/C(=C\C)CF: barrier 186 ± 9 kJ/mol
- C=N/C(=C/C)CF: barrier 205 ± 9 kJ/mol
- C=C/C(CF)=N/C: barrier 222 ± 2 kJ/mol
- C/N=C1C=C\1C.F: barrier 285 ± 2 kJ/mol
- C=NC1=CC1C.F: barrier 346 ± 2 kJ/mol